[1,3] shift of a group, calculated reaction energy and barrier (gas phase, electronic energies; closed-shell steps only)

reaction energy, barrier in kcal/mol
C[Si](O)(CF)OC=S | C[Si](O)(CF)SC=O | 4.8 ± 0.6 | 15.9 ± 0.6
C=C1OC1(F)N=C=O | C=C1OC(=O)N=C1F | -36.6 ± 0.6 | 20.3 ± 0.6
C/C=C1\OC1(C)CNOC | CONC[C@@]1(C)C(=O)[C@H]1C | -4.3 ± 0.7 | 25.9 ± 2.1
CP(C)CC(=N)[O-] | C=C([O-])NP(C)C | 9.4 ± 0.5 | 34.0 ± 0.5
N#CC/C(O)=[O+]/CF | N#CCC(=O)[OH+]CF | 19.0 ± 0.6 | 39.6 ± 0.6
C=C1OC1(F)N=C=O | C=C1O/C1=N/C(=O)F | 8.2 ± 0.6 | 44.8 ± 0.6
C=C(NO)C(C)(C)N | CC(C)(N)C(=N)CO | -36.1 ± 0.6 | 50.2 ± 0.6
N#CC/C(O)=[O+]/CF | C=[O+]C(O)(F)CC#N | 21.6 ± 0.6 | 52.3 ± 0.6
COC(N=C=S)=C(C)C | COC(=S)N=C=C(C)C | 16.7 ± 0.6 | 54.6 ± 0.6
C=NC(O)(F)CCS | OC/N=C(/F)CCS | 4.3 ± 0.6 | 68.4 ± 0.6